COCC1C=CCC1 with 8 partners: lowest calculated barriers found (gas phase, electronic energies; reactants and products apart; closed-shell steps only; ±0.7 kcal/mol)

| partner | products | barrier (kcal/mol) | reaction energy (kcal/mol) |
|---|---|---|---|
| phosphaethene | COC[C@H]1CC=C[C@@H]1PC | 16.6 | -30.6 |
| hydrazoic acid | COC[C@H]1CC[C@@H]2N=NN[C@H]12 | 19.4 | -27.5 |
| methyl azide | COC[C@H]1CC[C@@H]2[C@H]1N2C.N#N | 34.4 | -58.6 |
| 1,3-butadiene | C=C[C@H](C)[C@H]1C=CC[C@@H]1COC | 36.1 | -22.6 |
| silane | COC[C@H]1CC[C@@H]([SiH3])C1 | 51.7 | -27.2 |
| methylamine | CN[C@H]1CCC[C@@H]1COC | 51.9 | -18.6 |
| hydrazine | COC[C@H]1CCC[C@@H]1NN | 53.8 | -19.6 |
| ammonia | COC[C@H]1CC[C@@H](N)C1 | 58.1 | -14.1 |